Computed reactant, transition state and product (gas phase, no zero-point energy; ±2 kJ/mol)

NC1=NSNCCC1 → NCC/C=C(/N)N=S

Start (Å)
N 1.0 1.4 2.2
C 0.2 0.8 1.2
N -1.1 0.7 1.4
S -2.3 0.2 0.4
N -1.7 0.1 -1.2
C -0.7 -0.9 -1.5
C 0.3 -1.1 -0.5
C 0.9 0.2 0.0
H 1.9 1.0 2.3
H 0.5 1.6 3.0
H -1.5 1.0 -1.6
H -0.3 -0.6 -2.5
H -1.3 -1.9 -1.7
H 1.1 -1.7 -0.9
H -0.1 -1.7 0.4
H 0.9 1.0 -0.8
H 1.9 0.1 0.3

Saddle point (Å), 213 kJ/mol above the start
N 1.1 1.4 2.1
C 0.3 0.7 1.3
N -1.0 0.7 1.6
S -2.1 0.1 0.5
N -1.2 0.4 -1.1
C -0.6 -0.9 -1.6
C 0.4 -1.2 -0.4
C 0.9 0.1 0.2
H 2.0 1.0 2.4
H 0.6 1.8 2.9
H -1.7 0.9 -1.8
H -0.1 -0.7 -2.5
H -1.4 -1.7 -1.7
H 1.2 -1.8 -0.9
H -0.1 -1.9 0.3
H -0.3 0.8 -0.7
H 2.0 0.2 0.1

Product (Å), 160 kJ/mol from the start
N 0.9 1.6 2.2
C 0.1 0.6 1.6
N -1.1 0.6 2.2
S -1.9 -0.8 2.4
N -0.7 0.4 -2.2
C -0.1 -0.9 -1.8
C -0.3 -1.1 -0.3
C 0.5 -0.1 0.5
H 1.9 1.5 2.0
H 0.7 1.8 3.1
H -0.5 0.6 -3.1
H 1.0 -0.9 -2.0
H -0.6 -1.7 -2.3
H 0.0 -2.1 -0.0
H -1.3 -1.0 -0.1
H -0.3 1.2 -1.6
H 1.4 0.2 0.1

Bond lengths, start to saddle to product (Å; atoms in order): S4–N5 1.67, 1.80, 4.89; C8–H16 1.09, 1.68, 2.60; N5–H16 2.80, 1.13, 1.01


C=C(SCBr)C(C)=N → C=[S+][C-](CBr)C(C)=N ([1,4] shift of a group)

Start (Å)
C -1.7 -0.2 -1.0
C -0.8 -0.3 -0.0
S -0.6 -1.9 0.7
C 1.2 -2.2 0.5
Br 1.7 -2.4 -1.4
C 0.0 0.8 0.4
C -0.2 2.2 -0.3
N 0.9 0.7 1.4
H -2.3 -1.1 -1.3
H -2.0 0.8 -1.4
H 1.4 -3.2 0.9
H 1.8 -1.5 0.9
H -0.0 2.1 -1.3
H 0.5 2.9 0.1
H -1.2 2.5 -0.1
H 1.4 1.5 1.6

Saddle point (Å), 186 kJ/mol above the start
C -1.2 -0.4 -1.1
C -0.8 -0.3 0.2
S -0.7 -1.9 0.9
C 0.9 -2.2 0.9
Br 0.7 -1.2 -2.4
C -0.0 0.8 0.7
C -0.1 2.1 -0.2
N 0.7 0.7 1.7
H -1.8 -1.3 -1.5
H -1.4 0.4 -1.8
H 1.3 -3.1 1.3
H 1.6 -1.5 0.4
H 0.4 1.9 -1.2
H 0.5 2.9 0.3
H -1.1 2.4 -0.4
H 1.1 1.6 2.0

Product (Å), 101 kJ/mol from the start
C -1.3 -0.5 -1.3
C -0.4 -0.5 -0.1
S -0.4 -1.9 0.6
C 0.6 -2.1 1.9
Br -0.2 -0.8 -3.0
C 0.4 0.7 0.3
C 0.2 1.9 -0.6
N 1.2 0.6 1.3
H -2.0 -1.3 -1.3
H -1.8 0.5 -1.5
H 0.5 -3.1 2.4
H 1.2 -1.3 2.3
H 0.4 1.7 -1.6
H 0.9 2.7 -0.2
H -0.8 2.3 -0.5
H 1.7 1.5 1.4

Changing bonds at start, saddle and product (Å; atoms numbered as listed): C4–Br5 1.95, 3.42, 5.18; C1–Br5 4.07, 2.47, 2.00